O=C(F)CO with 16 partners: lowest calculated barriers found (electronic energies, gas phase; reactants and products apart; ±2 kJ/mol)

| partner | products | barrier (kJ/mol) | reaction energy (kJ/mol) |
|---|---|---|---|
| methyl azide | CN1N=NOC1(F)CO | 94 | +26 |
| isoprene | CC1=CCC(F)(CO)OC1 | 146 | -77 |
| hydrogen sulfide | F.O=C(S)CO | 148 | -2 |
| N,N-dimethylvinylamine | CC(OCC(=O)F)N(C)C | 102 | -72 |
| ethanol | CCOC(=O)CO.F | 112 | -49 |
| formic acid | O=COC(O)(F)CO | 59 | -16 |
| nitrone | CN1COC(F)(CO)O1 | 29 | -63 |
| 1,3-butadiene | C=CC1CC(=O)CO1.F | 173 | -19 |
| water | F.O=C(O)CO | 140 | -30 |
| formonitrile oxide | O=C(F)CO/C=N\O | 136 | -98 |
| silane | OCC(F)O[SiH3] | 157 | -134 |
| methanethiol | CSC(=O)CO.F | 141 | -24 |
| dimethylamine | CN(C)C(=O)CO.F | 49 | -62 |
| phosphaethene | CPO/C(F)=C/O | 118 | -43 |
| hydrazine | F.NNC(=O)CO | 83 | -59 |
| hydroxyborane | O=C(F)CO[BH2-][OH2+] | 58 | -38 |